Easiest computed reactions found for C/C=C\SC, by partner (gas phase, no zero-point energy; relative to separate molecules; closed-shell steps only; machine-learned potential)

barrier and reaction energy in kJ/mol
trimethylphosphine → CS[C@H](C)[C@@H](C)P(C)C   353 ± 9   -87 ± 3
boron trifluoride → CS[C@H](F)[C@@H](C)B(F)F   130 ± 3   79 ± 3
1,3-butadiene → CS[C@H]1CC=CC[C@H]1C   100 ± 3   -174 ± 3
formic acid → CSCC(C)OC=O   143 ± 2   -64 ± 2
methylborane → CBC(C)CSC   -19 ± 2   -130 ± 2